Calculated reactions, lowest barriers found (gas phase, no zero-point energy; products apart; from a machine-learned potential, ±0.7 kcal/mol)

# C=NCC#CN(C)CC

| product | reaction energy (kcal/mol) | barrier (kcal/mol) | kind |
|---|---|---|---|
| C=C.C=NCC=C=NC | 8.1 | 49.8 | loss of ethylene |
| CCN(C)C1=CC=NC1 | -49.4 | 56.7 |  |
| C=N/C=C\[C]N(C)CC | 5.7 | 57.4 | [1,2] hydrogen shift |